Calculated start, saddle point and product (gas phase, no zero-point energy; machine-learned potential, ±1.3 kJ/mol)

O/C=C1\C(O)=CC1O → OC=C=C(O)/C=C/O (ring opening)

14
reactant, positions in Å
O 2.01 -1.68 -0.70
C 1.06 -0.79 -1.12
C 0.29 -0.08 -0.31
C 0.14 0.07 1.13
O 0.87 -0.53 2.09
C -0.87 0.97 1.06
C -0.84 0.95 -0.46
O -2.06 0.51 -1.01
H 2.02 -1.69 0.26
H 1.00 -0.73 -2.19
H 0.57 -0.24 2.95
H -1.48 1.51 1.77
H -0.53 1.89 -0.91
H -1.97 0.50 -1.97

14
transition state, 143 kJ/mol above the reactant
O 1.64 -2.34 -0.61
C 1.21 -1.12 -1.06
C 0.70 -0.15 -0.31
C 0.38 0.21 0.99
O 1.23 0.10 2.04
C -0.89 0.78 0.95
C -1.09 1.08 -0.41
O -2.31 0.87 -0.96
H 1.57 -2.35 0.35
H 1.32 -1.04 -2.13
H 0.93 0.68 2.75
H -1.64 0.83 1.72
H -0.45 1.77 -0.94
H -2.37 1.34 -1.80

14
product, 36 kJ/mol relative to the reactant
O 1.80 -2.62 -0.90
C 1.69 -1.25 -0.95
C 1.12 -0.49 -0.05
C 0.52 0.23 0.86
O 1.21 0.64 1.98
C -0.88 0.67 0.79
C -1.45 1.05 -0.35
O -2.76 1.41 -0.41
H 1.41 -2.91 -0.07
H 2.15 -0.87 -1.85
H 0.72 1.35 2.40
H -1.47 0.67 1.71
H -0.88 1.07 -1.28
H -2.96 1.71 -1.30

Changing bonds at start, saddle and product (Å; atoms numbered as listed): C3–C7 1.54, 2.18, 3.01